Isomers by computed energy, kJ/mol (gas phase, no zero-point energy; best shapes found; ±2 kJ/mol)

| isomer | energy |
|---|---|
| N#CC(=O)NC=O | 0 |
| N#CC(=O)OC=N | 77 |
| NC(=O)N=C=C=O | 165 |
| O=C=C=NC1NO1 | 473 |

| isomer | energy |
|---|---|
| CC(=O)C(C)N(C)C=N | 0 |
| C/C(O)=C(\C)N(C)C=N | 29 |
| CC(=O)[C@]1(C)[C@H](N)N1C | 82 |
| C[C@H](O)[C@]1(C)N=CN1C | 93 |

| isomer | energy |
|---|---|
| O=C1CC=C(O)/C1=N\CO | 0 |
| C/C=C(\O)C(=C=O)/N=C/O | 60 |
| C=CC1(O)C(=C=O)N1CO | 223 |

| isomer | energy |
|---|---|
| CC#CC(=N)C(F)Cl | 0 |
| C=C=CC(=N)C(F)Cl | 1 |
| CC#C/C(N)=C(\F)Cl | 17 |
| N/C(C#CCCl)=C\F | 25 |
| C=C=C=C(N)C(F)Cl | 45 |

| isomer | energy |
|---|---|
| CCCO[Si](C)(C)Cl | 0 |
| CC(O)C[Si](C)(C)Cl | 101 |
| C[Si](C)(Cl)CCCO | 116 |

| isomer | energy |
|---|---|
| C=C/C=C\C(=C)S | 0 |
| C=C/C=C/CC=S | 5 |
| C=C/C=C\CC=S | 9 |
| C#C/C=C\C(C)S | 55 |
| C#C/C=C/C(C)S | 58 |
| C=C=CC(C)C=S | 62 |
| C#C/C=C/CCS | 66 |
| C=C=CCCC=S | 68 |
| C=C=C[C@H]1C[C@@H]1S | 94 |